Calculated reaction energies (electronic energies, gas phase; closed-shell steps only; machine-learned potential, ±3 kJ/mol)

reactant: FC(F)(F)c1cnco1
product: [C-]#[N+]/C=C(\O)C(F)(F)F
reaction energy: 120 kJ/mol

reactant: FC(F)(F)c1cnco1
product: FC(F)(F)c1c[nH+][c-]o1
reaction energy: 126 kJ/mol

reactant: FC(F)(F)c1cnco1
product: FC(F)(F)C1C#[N+][CH-]O1
reaction energy: 283 kJ/mol

reactant: FC(F)(F)c1cnco1
product: FC(F)=C1C=NC(F)O1
reaction energy: 116 kJ/mol

reactant: FC(F)(F)c1cnco1
product: FC(F)(F)c1[c-][nH+]co1
reaction energy: 197 kJ/mol

reactant: FC(F)(F)c1cnco1
product: O=CN=C=CC(F)(F)F
reaction energy: 102 kJ/mol

reactant: FC(F)(F)c1cnco1
product: FC1=CN=COC1(F)F
reaction energy: 63 kJ/mol

reactant: CB1CC(C)=NC1(C)O
product: CB(CC(C)=N)C(C)=O
reaction energy: 20 kJ/mol

reactant: CB1CC(C)=NC1(C)O
product: C=C1CB(C)C(C)(O)N1
reaction energy: 19 kJ/mol